Isomers, calculated energies in kJ/mol (gas phase, no zero-point energy; best shapes found)

isomer,energy
CNC1(C)C(=O)CCN=C1C,0
C=C/N=C(/C)C(C)(C=O)NC,130 ± 3
CNC(C)/C(C)=N\CC=C=O,131 ± 3
C=N[C@]1(C)OC(=C)[C@]1(C)NC,145 ± 3
CC#[N+]CC/C([O-])=C(/C)NC,280 ± 9

isomer,energy
C=CCC(N)C(=O)CC,0
C/C=C1\OCCCC1N,0
C=CCC(N)/C(O)=C/C,32 ± 3
C/C=C(/C=N)OCCC,55 ± 3
C/C=C\OCCCC=N,76 ± 3
CC=C=C(N)CCCO,107 ± 3

isomer,energy
CCCC(=O)/C(CC)=N\N,0
CCC/C(O)=C(\CC)N=N,38 ± 3
CCC/C([O-])=C(\CC)[NH+]=N,51 ± 3

isomer,energy
C#CC(C)(N)CCN=C,0
C#CC1(C)CCN(C)N1,44 ± 3
C=C1[C@H]2CN(C)N[C@@]12C,64 ± 3
C#CC1(C)C[CH-]N(C)[NH2+]1,352 ± 3

isomer,energy
CCC1(C(C)(C)O)CC1,0
C/C=C(/C)C(C)(C)OC,22 ± 2
C=CC(C)C(C)(C)OC,25 ± 2
COC(C)(C)C1(C)CC1,44 ± 2

isomer,energy
C=C1SCOC1F,0
FC1=CCOCS1,36 ± 2
CC1=C(F)SCO1,43 ± 2
F[C@]12C[C@H]1OCS2,93 ± 2
OCSC1(F)C=C1,191 ± 2
FC1=CC1OCS,253 ± 2

isomer,energy
O=CC1=COC2(CC2)C1,0
C#CC1CCC(=O)CO1,48 ± 2
O=C/C=C/OC=C1CC1,127 ± 2
C#CCOC1(C=O)CC1,167 ± 2
C1=COCC2(CC2)OC=1,205 ± 2
O=C/C=C\OCC1=CC1,208 ± 2
OC=C=COCC1=CC1,303 ± 2

isomer,energy
CCCC(F)C(=O)CO,0
CCCC(F)/C(O)=C\O,49 ± 3
CCC/C(F)=C(\O)CO,50 ± 3
CCC[C@H](F)[C@@]1(O)CO1,78 ± 3

isomer,energy
CC(C=S)(CN)COC(N)=S,0
C[C@]1(CN)CO[C@@H](N)SC1=S,5 ± 3
CC(CN)(CN)C(=S)SC=O,25 ± 3
CC(CN)(CO)C(=S)SC=N,54 ± 3
C[C@]1(CN)CO[C@H]2[NH2+][C@]1([S-])S2,90 ± 3

isomer,energy
C[SiH](F)OC1(C=O)CC1,0
C/C=C(/O[SiH2]C)C(=O)F,137 ± 3
C[SiH2]OC(=O)C1(F)CC1,155 ± 3
C=CC(O[SiH2]C)C(=O)F,161 ± 3
C[SiH2]OC1(C(=O)F)CC1,167 ± 3
C[SiH2]OC1(F)CCC1=O,190 ± 3
C[SiH2]CCC(=O)C(=O)F,215 ± 3
C[SiH2]O[C@]12C[C@H]1[C@]2(O)F,347 ± 3